Lowest calculated barriers found (gas phase, electronic energies; products apart; ±3 kJ/mol)

C=CC(C(=O)O)S(C)=O
  C=C[CH-][S+](C)O.O=C=O   ΔE = 75 kJ/mol   barrier 125 kJ/mol
  C/C=C/C(=O)O.C=S=O   ΔE = 50 kJ/mol   barrier 158 kJ/mol
  C/C=C/S(C)=O.O=C=O   ΔE = -29 kJ/mol   barrier 206 kJ/mol
  C=CC(C(=O)O)[S+]([CH2-])O   ΔE = 135 kJ/mol   barrier 228 kJ/mol
  C=CC1[S+]([CH2-])OC1(O)O   ΔE = 166 kJ/mol   barrier 263 kJ/mol
  C[S+]1OCC/C1=C(/[O-])O   ΔE = 71 kJ/mol   barrier 288 kJ/mol
  C/C=C(\C(=O)O)S(C)=O   ΔE = -10 kJ/mol   barrier 333 kJ/mol